Calculated reaction energies (gas phase, no zero-point energy; reactants and products apart; closed-shell steps only)

{"reactant": "C/C=C/C(ON)C(C)C", "reactions_kcal_mol": [{"product": "CC=C=CC(C)C.NO", "reaction_energy": 27.6, "error": 0.6}]}

{"reactant": "CC1=CCN(C)C(N)C1", "reactions_kcal_mol": [{"product": "CNC/C=C(/C)CC=N", "reaction_energy": 17.3, "error": 0.6}, {"product": "CC1=CC[NH+](C)C(N)[CH-]1", "reaction_energy": 46.6, "error": 0.6, "type": "hydrogen shift"}, {"product": "C=CC(C)C/C(N)=N/C", "reaction_energy": 3.1, "error": 0.6}, {"product": "C[C@@]12CCN(C1)[C@H](N)C2", "reaction_energy": -5.8, "error": 0.6}]}

{"reactant": "CS/C=C(\\C)N.N=CCCBr", "reactions_kcal_mol": [{"product": "CS/C=C(\\C)NC(N)CCBr", "reaction_energy": -15.4, "error": 0.8, "type": "addition"}, {"product": "CSCC(C)(N)/N=C/CCBr", "reaction_energy": -17.9, "error": 0.8, "type": "addition"}, {"product": "CS[C@@H](/N=C\\CCBr)[C@@H](C)N", "reaction_energy": -12.2, "error": 0.8, "type": "addition"}, {"product": "CSC[C@@](C)(N)[C@@H](Br)CC=N", "reaction_energy": -18.4, "error": 0.8, "type": "addition"}]}

{"reactant": "C/C(N)=C(/C)Cl.CC1=[BH-]C=C=[NH+]1", "reactions_kcal_mol": [{"product": "CC1(Cl)C2[BH-]3C4(C)[NH+](C1(C)N)C324", "reaction_energy": -23.3, "error": 0.9}]}

{"reactant": "C=CC(=N)OC(C)C=C", "reactions_kcal_mol": [{"product": "C=CC(=O)NC/C=C\\C", "reaction_energy": -13.0, "error": 0.6, "type": "[3,3] sigmatropic shift"}, {"product": "C=CC(N)=O.C=CC=C", "reaction_energy": 2.3, "error": 0.6, "type": "loss of butadiene"}, {"product": "C=CC1=N[C@@H](C)[C@@H](C)O1", "reaction_energy": -18.7, "error": 0.6}, {"product": "C[C@@H]1OC2=CCC[C@@H]1N2", "reaction_energy": 19.3, "error": 0.6}, {"product": "C=C=CC.C=CC(N)=O", "reaction_energy": 15.1, "error": 0.6}, {"product": "C[C@@H]1OC2=CCC[C@H]1N2", "reaction_energy": 20.1, "error": 0.6}, {"product": "C=C=C1N[C@@H](C)[C@@H](C)O1", "reaction_energy": 14.1, "error": 0.6}]}

{"reactant": "C=C=CO[C@@H](N)[C@@H](C)OC", "reactions_kcal_mol": [{"product": "C=CC=O.COC(C)C=N", "reaction_energy": -7.1, "error": 0.7}, {"product": "C=C=CO.COC(C)C=N", "reaction_energy": 17.6, "error": 0.7}]}

{"reactant": "C/C=C(\\SC)C(C)(C)CCN", "reactions_kcal_mol": [{"product": "C.C=CC(=S)C(C)(C)CCN", "reaction_energy": 16.7, "error": 0.8, "type": "loss of methane"}, {"product": "CC[C@@]1(SC)[C@H](N)CC1(C)C", "reaction_energy": -1.4, "error": 0.8}]}

{"reactant": "N#C[C@@H]1O[C@@H]1F.N=C(O)C(=N)F", "reactions_kcal_mol": [{"product": "N=C(F)C(=O)NC(=N)[C@@H]1O[C@@H]1F", "reaction_energy": -27.3, "error": 0.8, "type": "addition"}]}

{"reactant": "C[C@@H]1C[C@@H](Cl)[C@@H]1[SiH3]", "reactions_kcal_mol": [{"product": "CC1CC=C1[SiH3].Cl", "reaction_energy": 20.3, "error": 0.5, "type": "loss of hydrogen chloride"}, {"product": "C[C@@H]1C=C[C@@H]1[SiH3].Cl", "reaction_energy": 23.6, "error": 0.5, "type": "loss of hydrogen chloride"}, {"product": "C[C@H]1[C@@H]([SiH3])C[C@@H]1Cl", "reaction_energy": -1.2, "error": 0.5}, {"product": "C[C@H]1C[SiH2][C@H](Cl)C1", "reaction_energy": -23.6, "error": 0.5}]}

{"reactant": "C1CONSC1.Cn1osn(S)cc1N", "reactions_kcal_mol": [{"product": "CN1OSN(S)CC1(N)N1OCCCS1", "reaction_energy": -20.1, "error": 1.1, "type": "addition"}]}

{"reactant": "CC(Cl)SC#N", "reactions_kcal_mol": [{"product": "C=CCl.N=C=S", "reaction_energy": 16.6, "error": 0.4}, {"product": "C=CSC#N.Cl", "reaction_energy": 17.9, "error": 0.4, "type": "loss of hydrogen chloride"}, {"product": "C=CCl.N#CS", "reaction_energy": 25.1, "error": 0.4}, {"product": "CC(Cl)N=C=S", "reaction_energy": -5.7, "error": 0.4, "type": "[1,3] shift of a group"}, {"product": "CC(C#N)SCl", "reaction_energy": 0.6, "error": 0.5}, {"product": "C#N.CC(=S)Cl", "reaction_energy": 17.5, "error": 0.4, "type": "loss of hydrogen cyanide"}]}

{"reactant": "C=C[C@@H](C)[C@]1(CN)CCN1C", "reactions_kcal_mol": [{"product": "C=CC(C)C(=C)CN.C=NC", "reaction_energy": 14.7, "error": 0.8, "type": "retro-[2+2] cycloaddition"}, {"product": "C/C=C/C.CN1CC=C1CN", "reaction_energy": 24.8, "error": 0.8}, {"product": "C[C@H]1[C@H]2C[C@@](CN)([C@@H]1C)N2C", "reaction_energy": -9.2, "error": 0.8}, {"product": "C=C[C@@H](C)[C@@H]1CCN1C.C=N", "reaction_energy": 21.2, "error": 0.8}]}